Isomers by computed energy, eV (electronic energies, gas phase; best shapes found; ±0.03 eV)

| isomer | energy |
|---|---|
| C=C/C=[N+](/C)[B-](F)(F)F | 0.00 |
| C=[N+](/C=C/C)[B-](F)(F)F | 0.15 |
| C=CC[N+](=C)[B-](F)(F)F | 0.30 |
| F[B-](F)(F)[N+]12CCC1C2 | 0.82 |
| C=CCN(CF)B(F)F | 1.05 |
| FCC1CN(B(F)F)C1 | 1.35 |